Calculated reactions, lowest barriers found (electronic energies, gas phase; reactants and products apart; from a machine-learned potential)

**CC/C=C/SN(C)O**
  CCC/C=[S+]\N(C)[O-]   Ea = 132 ± 2 kJ/mol   energy change 96 ± 2 kJ/mol  ([1,5] hydrogen shift)
  C=NO.CCCC=S   Ea = 151 ± 2 kJ/mol   energy change 14 ± 2 kJ/mol
  CCCC=S.CN=O   Ea = 185 ± 3 kJ/mol   energy change 68 ± 2 kJ/mol
  C=NS/C=C/CC.O   Ea = 208 ± 2 kJ/mol   energy change -97 ± 2 kJ/mol  (loss of water)
  CC/C=C/S.CN=O   Ea = 224 ± 9 kJ/mol   energy change 71 ± 2 kJ/mol
  CCC1CSN(C)O1   Ea = 254 ± 2 kJ/mol   energy change -40 ± 2 kJ/mol


**C=CC(C)(CCl)/C(N=S)=N/C**
  C=CC(C)(CCl)/C(N=C)=N/S   Ea = 45 ± 9 kJ/mol   energy change -78 ± 9 kJ/mol  ([1,5] hydrogen shift)
  C=C/C(C)=C/Cl.CN=C=NS   Ea = 151 ± 9 kJ/mol   energy change 8 ± 9 kJ/mol
  C=C1[SH+]N=C([N-]C)C1(C)CCl   Ea = 195 ± 9 kJ/mol   energy change -24 ± 9 kJ/mol


**N#C/C(Cl)=C/O.NSC#CCF**
  N#CC(Cl)(C=O)/C(=C/SN)CF   Ea = 124 ± 4 kJ/mol   energy change -153 ± 4 kJ/mol  (addition)
  NSC1=C(CF)N=C=C(Cl)C1O   Ea = 154 ± 4 kJ/mol   energy change 20 ± 4 kJ/mol  ([4+2] cycloaddition)


**C1OCPO1.FC12OCN1O2**
  FC1(OP2COCO2)NCO1   Ea = 101 ± 9 kJ/mol   energy change -387 ± 3 kJ/mol